Calculated relative energies of isomers, kcal/mol (electronic energies, gas phase; best shapes found)

isomer,energy
CC1=COCC(N)=NC1,0.0
CC1=COCC(=N)NC1,0.3 ± 0.6
C[C@H]1[C@@H]2N=C(N)CO[C@H]12,6.3 ± 0.6
CC1=COC=C(N)NC1,11.2 ± 0.6
CC12COCC(=N)N1C2,12.9 ± 0.6
C=C(N)N1CC1(C)C=O,14.5 ± 0.6
C=C1CN[C@]2(N)CO[C@H]12,14.9 ± 0.6
CO/C=C(/C)CN=C=N,16.5 ± 0.6
CC1C=[O+][CH-]C(N)=NC1,37.0 ± 0.7

---

isomer,energy
CC(=S)P(C)C1(C)CC1,0.0
CP(CC=S)C1(C)CC1,4.6 ± 0.6
C=C(S)P(C)C1(C)CC1,5.9 ± 0.6
C=C([S-])[PH+](C)C1(C)CC1,17.1 ± 0.6

---

isomer,energy
NCC1=CCC(O)C1,0.0
C=C[C@H]1CN[C@H](O)C1,2.8 ± 0.6
C=C[C@H]1CN[C@@H](O)C1,3.4 ± 0.6
C[C@H]1C(=O)C[C@@H]1CN,4.5 ± 0.6
C[C@H]1OC=C[C@H]1CN,5.8 ± 0.6
C=CC(CN)CC=O,9.8 ± 0.6
C[C@H]1NC[C@@H]1CC=O,15.1 ± 0.6
C=COC/C=C/CN,26.6 ± 0.6

---

isomer,energy
CC1(OC=O)CC[SiH2]C1,0.0
C[C@]1(O)C[SiH2][C@@H](C=O)C1,5.2 ± 0.6
CC1(O)C[SiH2]/C(=C\O)C1,16.4 ± 0.6

---

isomer,energy
CC1CCC(=S)C(=N)C1=O,0.0
CC1OC(=S)C(=N)C12CC2,9.3 ± 0.7
C[C@H]1CC[C@@]12OC(=S)C2=N,25.8 ± 0.7

---

isomer,energy
CC(C#N)(CO)CS,0.0
CC1(CO)CSC1=N,7.2 ± 0.6
CC1(CS)COC1=N,12.9 ± 0.6
CC1(CO)[C]NSC1,40.5 ± 0.6

---

isomer,energy
CO/C(C)=C\C(C)=S,0.0
CO/C=C\C=C(\C)S,4.2 ± 0.6
C[C@@]1(S)CO[C@H]2C[C@H]21,5.2 ± 0.6
C=C(COC)C(C)=S,5.7 ± 0.6
CO[C@H]1C[C@H]1C(C)=S,13.9 ± 0.6
C=C(S)[C@@H]1C[C@@H]1OC,20.5 ± 0.6
COC1C/C1=C(\C)S,28.0 ± 0.6

---

isomer,energy
C=C(/C=C/C)OC(C)C,0.0
C=CCC(=C)OC(C)C,5.1 ± 0.4
CC1C=C(OC(C)C)C1,8.6 ± 0.4

---

isomer,energy
CC(=O)[C@]1(C#N)COC[C@@H]1S,0.0
C=C(S)C(C#N)(CO)C(C)=O,6.9 ± 0.8
C=C(O)[C@]1(C#N)COC[C@@H]1S,11.8 ± 0.8
C/C(O)=C(\C#N)COCC=S,17.1 ± 0.8
COCC(C#N)(C=S)C(C)=O,19.2 ± 0.8

---

isomer,energy
C[C@H]1N[C@@H](C#CC=O)O1,0.0
CC1NC(=C=C=CO)O1,8.3 ± 0.6
C/C=[NH+]\C([O-])=C=C=CO,11.0 ± 2.1